Isomers by computed energy, kcal/mol (electronic energies, gas phase; best shapes found; ±0.6 kcal/mol)

| isomer | energy |
|---|---|
| C=C1OC(C)N=C1C | 0.0 |
| C/C=N\C1CCC1=O | 20.4 |
| CCC(=O)C1N=C1C | 25.7 |
| CC=[N+]=C=C([O-])CC | 39.9 |
| C=C[NH+]=C=C([O-])CC | 48.4 |
| C/C=C(/[O-])C#[N+]CC | 51.6 |